Loss of formaldehyde, calculated reaction energy (electronic energies, gas phase; products apart; closed-shell steps only; from a machine-learned potential, ±2 kJ/mol)

reaction energy in kJ/mol
CCC(=C=NO)OC → C=O.CCC#CNO: 117
C=CC/C(COC)=N\O → C=CCC(=C)NO.C=O: 91
O=C1CN2CC1(CO)C2 → C=O.O=C1CN2CC1C2: 98
OCN1C=C(Br)NC1 → BrC1=CNCN1.C=O: 81
COC(C)=C=NSC → C=O.CC#CNSC: 97
OCN1C=C(Br)NC1 → BrC1C=NCN1.C=O: 18
COC(=O)[C@H](C)[Si@H](C)O → C=O.C[C@@H]([C]O)[Si@H](C)O: 354
CN(CF)CCCO → C=O.CCN(C)CF: 75
CCCC1COCO1 → C=O.CC/C=C/CO: 108
N=C(N)OCO → C=O.N=C(N)O: 76